Lowest calculated barriers found (gas phase, electronic energies; products apart)

{"reactant": "C/C(=N/O)c1ccc(C#N)cc1", "reactions_kj_mol": [{"product": "C/C(N=O)=C1\\C=CC(C#N)=CC1", "barrier": 212, "reaction_energy": 173, "error": 9, "type": "[1,5] hydrogen shift"}, {"product": "C/C(=[NH+]/[O-])c1ccc(C#N)cc1", "barrier": 230, "reaction_energy": 30, "error": 4, "type": "[1,2] hydrogen shift"}]}
{"reactant": "OC#CC1CN=C1Cl", "reactions_kj_mol": [{"product": "C=N/C(Cl)=C/C#CO", "barrier": 129, "reaction_energy": -29, "error": 2, "type": "ring opening"}, {"product": "C=N/C(Cl)=C\\C#CO", "barrier": 162, "reaction_energy": -8, "error": 2, "type": "ring opening"}, {"product": "O=C=C1[C@H]2CN[C@@]12Cl", "barrier": 187, "reaction_energy": -10, "error": 3}, {"product": "O=C=CC1CN=C1Cl", "barrier": 259, "reaction_energy": -128, "error": 2}, {"product": "O=C=C=CC/N=C/Cl", "barrier": 307, "reaction_energy": -73, "error": 2}]}
{"reactant": "F[C@H]1C[C@H]2CC[C@H]2N1", "reactions_kj_mol": [{"product": "C1=N[C@@H]2CC[C@@H]2C1.F", "barrier": 159, "reaction_energy": 51, "error": 2, "type": "loss of hydrogen fluoride"}, {"product": "C1=C[C@H]2CC[C@H]2N1.F", "barrier": 172, "reaction_energy": 83, "error": 2, "type": "loss of hydrogen fluoride"}, {"product": "CC[C@H]1C=N[C@@H](F)C1", "barrier": 368, "reaction_energy": -27, "error": 2}, {"product": "C[C@H]1CC[C@H]1/N=C/F", "barrier": 464, "reaction_energy": 58, "error": 2}]}